Computed activation energies (gas phase, no zero-point energy; closed-shell steps only)

C=C[C@H]1O[C@@H]1c1ccc(C#N)cc1
* C/C=C\C(=O)c1ccc(C#N)cc1, Ea = 239 ± 4 kJ/mol
* C=CC(=O)/C=C1/C=CC(C#N)=CC1, Ea = 341 ± 9 kJ/mol

CC#C[C@H]1O[C@@H]1N(C)C
* CC#CCC(=O)N(C)C, Ea = 219 ± 9 kJ/mol
* C=C=C=CC(O)N(C)C, Ea = 264 ± 3 kJ/mol
* CC1=C=CC(N(C)C)O1, Ea = 265 ± 3 kJ/mol
* CC=C=CO[C]N(C)C, Ea = 274 ± 3 kJ/mol

CC(=O)N[C@H]1O[C@@H]1B(O)O
* CC(=O)/[NH+]=C/OC=[B-](O)O, Ea = 241 ± 9 kJ/mol
* CC1=[NH+]C(C=O)[B-](O)(O)O1, Ea = 288 ± 9 kJ/mol
* CC(=O)NC1[OH+]C1=[B-](O)O, Ea = 288 ± 3 kJ/mol
* CC1=[NH+]C(O)C(=[B-](O)O)O1, Ea = 302 ± 3 kJ/mol
* C=C(O)N[C@H]1O[C@@H]1B(O)O, Ea = 305 ± 3 kJ/mol
* C.O=C=N[C@H]1O[C@@H]1B(O)O, Ea = 372 ± 3 kJ/mol

Cc1ccc([C@H]2O[C@@H]2[SiH3])cc1
* C=C(O[SiH3])c1ccc(C)cc1, Ea = 220 ± 9 kJ/mol
* Cc1ccc(C(O)C=[SiH2])cc1, Ea = 251 ± 3 kJ/mol
* Cc1ccc(C(=O)C[SiH3])cc1, Ea = 256 ± 9 kJ/mol

C#C[C@H]1O[C@H]1[N+](=O)[O-]
* C#CC(C=O)ON=O, Ea = 190 ± 2 kJ/mol
* C#C/C=C/[O-].O=[N+]=O, Ea = 205 ± 9 kJ/mol
* C#CC1O/C1=[N+](\[O-])O, Ea = 257 ± 2 kJ/mol
* C#CC(=O)C[N+](=O)[O-], Ea = 291 ± 9 kJ/mol

O=[N+]([O-])[C@H]1O[C@H]1CCl
* O=CC(CCl)ON=O, Ea = 204 ± 2 kJ/mol
* [O-][N+]1=COC(CCl)O1, Ea = 211 ± 2 kJ/mol
* O=NO[C@H]1O[C@H]1CCl, Ea = 244 ± 2 kJ/mol
* ClCC1[C]O1.O=NO, Ea = 251 ± 2 kJ/mol
* [O-]/[N+](O)=C1\OC1CCl, Ea = 267 ± 2 kJ/mol
* O=C(CCl)C[N+](=O)[O-], Ea = 281 ± 9 kJ/mol

COC[C@H]1O[C@@H]1CCO
* COCC(=O)CCCO, Ea = 267 ± 9 kJ/mol
* C=O.COC[C@H]1O[C@@H]1C, Ea = 404 ± 2 kJ/mol

CC(C)[C@H]1O[C@H]1C#N
* CC(C)=CC(O)C#N, Ea = 269 ± 2 kJ/mol
* CC(C)CC(=O)C#N, Ea = 282 ± 9 kJ/mol